Loss of hydrogen cyanide: 6 computed examples (gas phase, no zero-point energy; products apart; closed-shell steps only; ±0.7 kcal/mol)

barrier, reaction energy in kcal/mol
C=NC(=C=O)C(C)(C)C>>C#N.CC(C)(C)C#CO  60.1  30.1
C=C(O)C(C)(C=N)C(=O)Cl>>C#N.C/C(O)=C(/C)C(=O)Cl  38.0  1.6
C=C(O)C(C)(C=N)C(=O)Cl>>C#N.C/C(O)=C(\C)C(=O)Cl  42.4  -5.1
CCNCCC=N>>C#N.CCNCC  101.6  7.6
COC(=O)/C=C(/O)C#N>>C#N.COC(=O)C=C=O  89.5  14.0
C=NC(=O)/C(=C/C)C(C)OC>>C#N.CCC(=C=O)C(C)OC  58.4  14.7